Addition, calculated (electronic energies, gas phase; relative to separate molecules; closed-shell steps only; ±3 kJ/mol)

reaction energy in kJ/mol
- C#N.CC(=O)OC(=O)CCO → C=C(OC=N)OC(=O)CCO: 60
- C=P.CSCC(=O)OC(C)=O → C=C(OCP)OC(=O)CSC: 38
- CC(=O)OCF.Oc1ccccc1 → CC(O)(OCF)Oc1ccccc1: 11
- C=C/C=C/OC.FCCCl → COC/C=C\CC(Cl)CF: -69
- OCCCF.c1c[nH]cn1 → FCCCOC1C=NCN1: 41
- C=C(F)OC=S.NC1=NCSC1 → CC(F)(OC=S)N1CSC=C1N: -56
- CCN/N=C/O.N=CC1CC1 → CC/N=N/[C@H](O)[C@H](N)C1CC1: -73
- C=CCC(=O)OC(C)=O.P → CC(=O)OC(=O)CC(C)P: -110
- C=CC(=C)OC.CSCF → C/C=C(\CC(F)SC)OC: -99
- CC(=O)OC(=O)CBr.CS → CSC(C)(O)OC(=O)CBr: -30